Loss of formaldehyde, calculated (gas phase, electronic energies; products apart; closed-shell steps only)

(reaction energy, barrier; kcal/mol)
OCCC(=S)Cl>>C=O.CC(=S)Cl  17.9 ± 0.4  91.5 ± 0.5
COC/N=C(/F)C=N>>C=NC(F)C=N.C=O  16.3 ± 0.6  50.7 ± 0.6
NN1COCC=C1CO>>C=O.NN1C=CCOC1  24.3 ± 0.6  104.3 ± 0.6
BO/C=C(\OC)C(Br)OC>>BOC/C(=C/Br)OC.C=O  15.2 ± 0.7  59.1 ± 0.7
C=C[C@@](F)(C=O)[C@@H](C)SC>>C=C/C(F)=C(\C)SC.C=O  24.1 ± 0.7  67.4 ± 0.7
COCCC(F)=S>>C=O.CCC(F)=S  7.6 ± 0.5  90.5 ± 2.1
CN(C)C(O)CO>>C=O.CN(C)CO  22.6 ± 0.5  99.2 ± 0.5
COC(=O)CC(=S)CCO>>C=C(S)CC(=O)OC.C=O  23.4 ± 0.7  38.7 ± 0.7
COC(CN)/C(C)=N/CF>>C/C(=C\CN)NCF.C=O  12.3 ± 0.7  55.5 ± 0.7
OCCC(=S)CBr>>C=C(S)CBr.C=O  22.2 ± 0.5  40.1 ± 0.5
CC(C=O)B(O)C(C)(C)O>>C=CB(O)C(C)(C)O.C=O  34.9 ± 0.7  74.2 ± 0.7
CCNC(C)(C)SCO>>C=O.CCNC(C)(C)S  17.6 ± 0.6  51.6 ± 0.6
COc1ccc(C(C)=S)cc1>>C=O.CC(=S)c1ccccc1  14.4 ± 0.8  105.4 ± 0.8
CCCCC(C)(C)C=O>>C=O.CCCC=C(C)C  30.1 ± 0.4  73.6 ± 0.4
CS[C@@H](C)[C@H]1NCCO1>>C/N=C/C(C)SC.C=O  24.9 ± 0.6  96.9 ± 0.6
CCN(CO)C(CO)NC>>C=O.CCNC(CO)NC  16.1 ± 0.7  40.7 ± 0.7
C#CC(C)C(=S)CO>>C#CC(C)C=S.C=O  24.8 ± 0.6  99.5 ± 0.6
CSC(F)(CO)C(C)(C)Br>>C=O.CSC(F)C(C)(C)Br  18.4 ± 0.7  97.6 ± 0.7
CC(O)(F)N(C=O)CO>>C=O.CC(O)(F)/N=C/O  28.2 ± 0.6  33.4 ± 0.6
COC(=O)C(=S)CO>>C=O.COC(O)=C=S  60.5 ± 0.6  61.1 ± 0.6
COC1COC(OC#N)=N1>>C=O.N#COC1N=CCO1  14.9 ± 0.7  59.1 ± 0.7
COC1C(Br)=C1Br>>BrC1=CC1Br.C=O  10.6 ± 0.5  48.4 ± 0.5
COC(=S)CC(F)F>>C=O.FC(F)C[C]S  74.5 ± 0.6  89.5 ± 0.6
COC(C)(C=S)CN>>C/C(=C\S)CN.C=O  10.2 ± 0.6  43.9 ± 0.6
N[Si@@H]1C[C@@](Cl)(CO)C2=C1C2>>C=O.N[Si@@H]1CC(Cl)=C2C[C@@H]21  14.3 ± 0.7  42.8 ± 0.7